Calculated reactions, lowest barriers found (gas phase, no zero-point energy; relative to separate molecules; closed-shell steps only; from a machine-learned potential, ±0.8 kcal/mol)

N/C=C(\F)CN.NC(O)SNO

| product | barrier (kcal/mol) | reaction energy (kcal/mol) | kind |
|---|---|---|---|
| NC[C@H](F)[C@@H](N)ONS[C@H](N)O | 41.3 | -17.5 | addition |
| NC[C@](F)(S[C@@H](N)O)[C@H](N)NO | 42.2 | -26.9 |  |